Calculated barriers (electronic energies, gas phase; relative to separate molecules)

Reactions of CC(C)(O)/C(O)=C1/CN1
  CC(=N)C(=O)C(C)(C)O   barrier 36.9 ± 2.1 kcal/mol
  CC(C)=C(O)C1=NC1.O   barrier 50.0 ± 0.6 kcal/mol  (loss of water)
  CN=C=C(O)C(C)(C)O   barrier 56.6 ± 0.6 kcal/mol
  C.C/C(O)=C(/O)C1=NC1   barrier 70.2 ± 0.6 kcal/mol  (loss of methane)
  CC(C)=O.O/C=C1/CN1   barrier 76.2 ± 0.7 kcal/mol  (loss of acetone)

* * *

Reactions of CC(N)COO.COC1=CN(Cl)O1
  CO[C@@]1(OOC[C@@H](C)N)CN(Cl)O1   barrier 36.0 ± 0.9 kcal/mol  (addition)

* * *

Reactions of CC1=CNSC1(O)F
  Cc1c[nH]sc1=O.F   barrier 20.2 ± 0.6 kcal/mol  (loss of hydrogen fluoride)
  CC(/C=[NH+]\[S-])=C(/O)F   barrier 26.8 ± 0.6 kcal/mol  (ring opening)
  Cc1cnsc1O.F   barrier 40.2 ± 0.6 kcal/mol  (loss of hydrogen fluoride)
  Cc1cnsc1F.O   barrier 61.0 ± 0.6 kcal/mol  (loss of water)
  CC1=C(F)SNC1O   barrier 63.3 ± 0.6 kcal/mol  ([1,3] shift of a group)

* * *

Reactions of CC/C=C/C1=COO1.CC1=C2CN2O1
  C/C=C/[C@@H](C1=COO1)[C@@]1(C)ON2C[C@@H]21   barrier 18.2 ± 1.0 kcal/mol  (addition)